Calculated relative energies of isomers, kcal/mol (gas phase, no zero-point energy; best shapes found; ±0.6 kcal/mol)

| isomer | energy |
|---|---|
| CC1(C)N=CCCS1 | 0 |
| CC(C)=NC1CCS1 | 15 |
| CC(C)=N/C=C\CS | 15 |
| CC(C)=NCCC=S | 18 |
| C=C(C)SCCC=N | 19 |
| CC(C)=[N+]=CCC[S-] | 46 |